Lowest calculated barriers found (gas phase, no zero-point energy; products apart; closed-shell steps only)

**C/N=C(\N)CS**

| product | barrier (kcal/mol) | reaction energy (kcal/mol) |
|---|---|---|
| CNC(=[NH2+])C[S-] | 12.7 ± 0.4 | 10.5 ± 0.4 |

---

**C#C[C@@]1(P)C[C@H]1CC**

| product | barrier (kcal/mol) | reaction energy (kcal/mol) |
|---|---|---|
| C=C=C(P)C/C=C\C | 41.1 ± 0.6 | -5.4 ± 0.6 |
| C=C=C(P)C/C=C/C | 41.5 ± 0.6 | -6.1 ± 0.6 |
| C#CC(=P)C(C)CC | 63.2 ± 2.1 | -9.2 ± 0.6 |

---

**NCCC(N)(O)F**

| product | barrier (kcal/mol) | reaction energy (kcal/mol) |
|---|---|---|
| F.NCCC(N)=O | 28.1 ± 0.5 | -0.1 ± 0.5 |
| F.N=C(O)CCN | 42.1 ± 0.5 | 13.0 ± 0.5 |
| N.NCCC(=O)F | 43.3 ± 0.5 | 6.8 ± 0.5 |
| N=C(F)CCN.O | 65.0 ± 0.5 | 18.6 ± 0.5 |
| C=CC(N)(O)F.N | 68.1 ± 0.5 | 20.6 ± 0.5 |

---

**CC(O)C(C)(C)C(=C=O)CO**

| product | barrier (kcal/mol) | reaction energy (kcal/mol) |
|---|---|---|
| C=C(C(=O)O)C(C)(C)C(C)O | 47.7 ± 0.5 | -23.5 ± 0.5 |
| C[C@@H]1OC(=O)[C@@H](CO)C1(C)C | 48.7 ± 0.4 | -35.2 ± 0.5 |
| C=O.CC(O)C(C)(C)C=C=O | 58.7 ± 0.5 | 19.3 ± 0.5 |
| CC(C)=C(C=O)CO.CC=O | 59.0 ± 0.5 | 11.1 ± 0.5 |
| C[C@@H](O)C(C)(C)[C@@H]1COC1=O | 65.3 ± 0.4 | -17.7 ± 0.4 |
| CC1(C)C(CO)=C(O)CC1O | 75.2 ± 0.5 | -10.4 ± 0.5 |
| C.CC(C)(C=O)C(=C=O)CO | 86.0 ± 0.5 | 11.4 ± 0.4 |
| C=C(C)C(C)O.O=C=CCO | 87.7 ± 0.5 | 24.7 ± 0.4 |
| CC(C)C(=C=O)CO.CC=O | 92.0 ± 0.4 | 15.3 ± 0.4 |

---

**C[Si](C)(N)[C@]12C[C@]1(C)C2**

| product | barrier (kcal/mol) | reaction energy (kcal/mol) |
|---|---|---|
| C=C(C)C(=C)[Si](C)(C)N | 43.4 ± 0.6 | -18.6 ± 0.6 |
| CC1(C)C=C1[Si](C)(C)N | 83.5 ± 0.7 | 6.8 ± 0.6 |
| CC12C=C1C2.C[SiH](C)N | 92.9 ± 0.6 | 67.6 ± 0.6 |

---

**CNOC(C)(CCl)NN**

| product | barrier (kcal/mol) | reaction energy (kcal/mol) |
|---|---|---|
| C/C(CCl)=N\N.CNO | 51.4 ± 0.7 | 8.7 ± 0.6 |
| C=C(CCl)NN.CNO | 55.5 ± 0.6 | 20.0 ± 0.6 |
| C/C(CCl)=N/N.CNO | 56.6 ± 0.7 | 9.6 ± 0.6 |
| C=N.CC(O)(CCl)NN | 59.5 ± 0.6 | -19.0 ± 0.6 |